Computed activation energies (gas phase, electronic energies; relative to separate molecules; machine-learned potential, ±0.9 kcal/mol)

reactant: C=C(CO)OP.N=C(CO)CO
product: C=C([O-])CO.OCC(CO)=[NH+]P
barrier: 26.6 kcal/mol

reactant: C=C(CO)OP.N=C(CO)CO
product: NC(CO)(CO)C/C(=C/O)OP
barrier: 35.0 kcal/mol

reactant: C=C(CO)OP.N=C(CO)CO
product: CC(CO)(N/C(=C\O)CO)OP
barrier: 38.0 kcal/mol

reactant: C=C(CO)OP.N=C(CO)CO
product: N=C(CO)COCC(CO)OP
barrier: 66.7 kcal/mol